[R]COC with chloride (substitution at carbon): calculated barriers for 6 substituents R (gas phase, electronic energies; relative to the pair in contact; products in contact; closed-shell steps only; lowest routes found; machine-learned potential, ±0.5 kcal/mol)

R = difluoromethyl: COCC(F)F.[Cl-] → C[O-].FC(F)CCl

| R | barrier (kcal/mol) | reaction energy (kcal/mol) |
|---|---|---|
| 4-pyridyl | 42.3 | +36.5 |
| cyclobutyl | 47.8 | +42.5 |
| isopropenyl | 76.2 | +38.4 |
| aminomethyl | 82.0 | +42.2 |
| difluoromethyl | 82.4 | +45.3 |
| methylsulfinyl | 82.9 | +42.5 |